Isomers by computed energy, kJ/mol (gas phase, electronic energies; best shapes found; ±2 kJ/mol)

F[C@@H]1O[C@@H]2CC[C@H]1C2 < O=C[C@H]1CC[C@@H](F)C1 < OC(F)C1CC=CC1 < C[C@@H]1CC=CO[C@H]1F < F[C@H]1CC[C@@H]2C[C@H]1O2
0, 6, 15, 24, 90

COC/C=C/CNC=O < COCC1=CCC(N)O1 < C=CC(COC)OC=N
0, 15, 67

C/C(N)=N/C(Cl)CC(N)=O < C/C(N)=N\C(Cl)CC(N)=O < CC1(N)OC(=N)CN1CCl < CC(=N)OC(C)(N)/N=C/Cl < C=C(N)OC(C)(N)/N=C/Cl
0, 10, 111, 121, 174

CC1SC=NS1 < C=CS/C=N\S < CC1=[S+]C[N-]S1 < [C-]#[N+]SC(C)S < C/C=[S+]\N=C/[S-] < C[C@@H]1SN2S[C@@H]12
0, 110, 116, 125, 138, 175